Calculated reaction path (electronic energies, gas phase; ±2 kJ/mol)

CC(C)=CN(C)C=O → C/N=C/C(C)(C)C=O ([1,3] shift of a group)

Reactant (Å):
C 2.42 0.21 0.59
C 1.00 -0.19 0.31
C 0.67 -1.63 0.53
C 0.13 0.73 -0.11
N -1.25 0.51 -0.33
C -1.83 0.93 -1.59
C -2.04 -0.02 0.65
O -3.23 -0.26 0.52
H 2.60 1.25 0.36
H 3.11 -0.40 0.00
H 2.67 0.05 1.64
H 0.65 -1.88 1.59
H 1.43 -2.26 0.06
H -0.30 -1.90 0.10
H 0.46 1.74 -0.32
H -1.50 1.94 -1.82
H -2.91 0.91 -1.49
H -1.53 0.27 -2.40
H -1.49 -0.19 1.58

Transition state (Å), 227 kJ/mol above it:
C 1.86 0.08 1.29
C 0.71 -0.27 0.38
C 0.58 -1.75 0.08
C 0.37 0.64 -0.69
N -0.93 0.72 -0.61
C -1.93 1.14 -1.57
C -1.14 0.07 0.75
O -1.96 -0.84 0.90
H 1.93 1.15 1.48
H 2.82 -0.25 0.87
H 1.74 -0.43 2.24
H 0.32 -2.28 0.99
H 1.52 -2.14 -0.31
H -0.21 -1.94 -0.64
H 0.97 1.29 -1.33
H -1.59 2.03 -2.09
H -2.85 1.35 -1.03
H -2.12 0.35 -2.29
H -1.01 0.90 1.46

Product (Å), at 46 kJ/mol:
C 1.34 0.17 1.41
C 0.22 -0.45 0.58
C 0.61 -1.85 0.11
C -0.05 0.43 -0.61
N -1.22 0.79 -0.93
C -1.37 1.61 -2.11
C -1.03 -0.49 1.45
O -1.55 -1.50 1.84
H 1.06 1.16 1.80
H 2.24 0.29 0.80
H 1.59 -0.47 2.26
H 0.82 -2.48 0.96
H 1.50 -1.80 -0.52
H -0.20 -2.30 -0.46
H 0.83 0.72 -1.21
H -0.42 1.83 -2.60
H -1.86 2.55 -1.84
H -2.03 1.10 -2.81
H -1.41 0.50 1.74

Changing bonds at start, saddle and product (Å; atoms numbered as listed): N5–C7 1.36, 1.52, 2.70; C2–C7 3.07, 1.91, 1.52